Calculated barriers (gas phase, no zero-point energy; ±2 kcal/mol)

reactant: S=NC1=[N:2]C(=S)CC1O[CH3:1]
product: S=C1CC([O+]=[CH2:1])/C(=N\[S-])[NH:2]1
bonds: broken C1–H3; formed N2–H3
barrier: 49.5 kcal/mol

reactant: S=NC1=[N:2]C(=S)CC1O[CH3:1]
product: S=C1CC([O+]=[CH2:1])/C(=N/[S-])[NH:2]1
bonds: broken C1–H3; formed N2–H3
barrier: 49.6 kcal/mol

reactant: CO[CH:1]1CC(=[S:2])N=C1N=S
product: CO[C:1]1=C(N=S)N=C([SH:2])C1
bonds: broken C1–H3; formed S2–H3
barrier: 65.7 kcal/mol